Computed reactions, easiest found (electronic energies, gas phase; products apart; closed-shell steps only)

C=C=C(C)C[C@H]1C[C@@H]1O
* C=C=C(C)CC(C)C=O, barrier 299 ± 2 kJ/mol; ΔE = -74 ± 2 kJ/mol
* C=C=C(C)CCCC=O, barrier 302 ± 2 kJ/mol; ΔE = -70 ± 2 kJ/mol
* C=C=C(C)CC1=CC1.O, barrier 357 ± 2 kJ/mol; ΔE = 152 ± 2 kJ/mol  (loss of water)
* C=C=C(C)CC1C=C1.O, barrier 360 ± 2 kJ/mol; ΔE = 163 ± 2 kJ/mol  (loss of water)
* C=C1O[C@H]2C[C@@H]2C[C@@H]1C, barrier 422 ± 2 kJ/mol; ΔE = 50 ± 2 kJ/mol

OCC1CCPC1
* C=C1CCPC1.O, barrier 307 ± 2 kJ/mol; ΔE = 43 ± 2 kJ/mol  (loss of water)
* CCC1COPC1, barrier 308 ± 2 kJ/mol; ΔE = -34 ± 2 kJ/mol
* CCC(C=P)CO, barrier 326 ± 9 kJ/mol; ΔE = 85 ± 2 kJ/mol
* C1CCPC1.C=O, barrier 388 ± 2 kJ/mol; ΔE = 82 ± 2 kJ/mol  (loss of formaldehyde)
* OC1CCCPC1, barrier 422 ± 2 kJ/mol; ΔE = -18 ± 2 kJ/mol

CC12CC(=CSS1)CO2
* C=C(C=S)COC(C)=S, barrier 164 ± 3 kJ/mol; ΔE = -5 ± 3 kJ/mol
* CC(=S)CC1(C=S)CO1, barrier 198 ± 4 kJ/mol; ΔE = 67 ± 3 kJ/mol
* C=C1CC(CO)=CSS1, barrier 200 ± 3 kJ/mol; ΔE = -41 ± 3 kJ/mol
* C1=C2COC(CSS1)C2, barrier 304 ± 3 kJ/mol; ΔE = -11 ± 3 kJ/mol